Calculated relative energies of isomers, kJ/mol (electronic energies, gas phase; best shapes found; ±3 kJ/mol)

CO[C@H]1C[C@](N)(F)C(C#N)=N1 < CO[C@H]1C=C(N)[C@@](F)(C#N)N1 < COC(C=C=N)NC(F)=C=N
0, 31, 274

CCC#C/C(O)=C/C(C)=O < CCC#CC(=O)CC(C)=O < C=C(O)CC(=O)C#CCC < C=C(C)OC(=C=C=O)CC < CC=C=C=C(O)CC(C)=O < CC(=O)CC(O)=C=C1CC1
0, 19, 59, 71, 82, 137

C/C=P/C(C)=C/C(C)=S < C/C=P\C(C)=C\C(C)=S < CC1=C2[C@H](C)P2[C@@H](C)S1 < CC1=C=C(C)SC(C)P1 < CC#CC(C)PC(C)=S < C/C=P/C(C)=C=C(C)S < CC=C=C(C)SC(C)=P
0, 11, 35, 38, 56, 57, 70

NCC(N)(CS)NN < NCC(N)(S)CNN < NCC([NH3+])([S-])CNN
0, 17, 58